Calculated reaction energies (gas phase, electronic energies; products apart; ±3 kJ/mol)

reaction, reaction energy (kJ/mol)
C/C=C/OC1(C#N)C=CN1 >> C/C=C/O/C(C#N)=C/C=N  -84
C/C=C/OC1(C#N)C=CN1 >> C[C@@H](C=O)[C@@H]1C=C(C#N)N1  -88
C/C=C/OC1(C#N)C=CN1 >> CC[C@@H]1O[C@]2(C#N)N=C[C@H]12  -23
C/C=C/OC1(C#N)C=CN1 >> CC=C=O.N#CC1=CCN1  25